Lowest calculated barriers found (gas phase, electronic energies; products apart; closed-shell steps only; machine-learned potential)

reaction, barrier, reaction energy (kcal/mol)
ClC[C@@H]1O[C@H]1c1ccncc1>>O=C(CCl)Cc1ccncc1,57.1 ± 2.1,-22.2 ± 0.8
ClC[C@@H]1O[C@H]1c1ccncc1>>OC(/C=C/Cl)c1ccncc1,65.4 ± 0.8,-7.6 ± 0.8
ClC[C@@H]1O[C@H]1c1ccncc1>>OC(/C=C\Cl)c1ccncc1,66.6 ± 0.8,-7.9 ± 0.8
ClC[C@@H]1O[C@H]1c1ccncc1>>O=C(CCCl)c1ccncc1,68.7 ± 2.2,-24.8 ± 0.8
ClC[C@@H]1O[C@H]1c1ccncc1>>O=C(/C=C1/C=CN=CC1)CCl,70.3 ± 0.8,2.5 ± 0.8
ClC[C@@H]1O[C@H]1c1ccncc1>>C=C1OC1c1ccncc1.Cl,76.8 ± 0.8,24.8 ± 0.8